Lowest calculated barriers found (gas phase, no zero-point energy; reactants and products apart; closed-shell steps only)

Reactions of B[C@]1(F)C[C@H]1O

| product | barrier (kJ/mol) | reaction energy (kJ/mol) | kind |
|---|---|---|---|
| B=C(F)CCO | 147 ± 2 | +90 ± 2 |  |
| [OH+]=CC1(F)[BH2-]C1 | 164 ± 2 | -47 ± 2 | [1,3] shift of a group |
| B=C(F)C(C)O | 168 ± 2 | +83 ± 2 |  |

Reactions of O=CC#CC1CC1

| product | barrier (kJ/mol) | reaction energy (kJ/mol) | kind |
|---|---|---|---|
| C1=C=COCCC=1 | 286 ± 8 | +108 ± 1 | [1,5] shift of a group |
| CCC=C=C=C=O | 286 ± 1 | -15 ± 1 |  |
| OC=C=C=C1CC1 | 287 ± 1 | +103 ± 1 | [1,5] hydrogen shift |
| OC=C=C1[C@@H]2C[C@H]12 | 304 ± 1 | +143 ± 1 |  |
| C#CC1CC1.[C-]#[O+] | 343 ± 1 | +4 ± 1 | loss of carbon monoxide |
| O=C/C=C1/[C@@H]2C[C@H]12 | 369 ± 8 | +25 ± 1 |  |
| C=CC=C=CC=O | 401 ± 9 | -52 ± 1 |  |

Reactions of CCO[C@H](PC)[C@@H](N)O

| product | barrier (kJ/mol) | reaction energy (kJ/mol) | kind |
|---|---|---|---|
| CCOC(C=O)PC.N | 169 ± 3 | +45 ± 3 | loss of ammonia |
| C/P=C\C(N)O.CCO | 220 ± 3 | +67 ± 3 | loss of ethanol |
| CCOC(C=N)PC.O | 245 ± 3 | +58 ± 3 | loss of water |
| C=C.CP[C@@H](O)[C@@H](N)O | 308 ± 3 | +64 ± 3 | loss of ethylene |
| CCOCPC.NC=O | 313 ± 3 | +6 ± 3 |  |
| CCOCPC.N=CO | 406 ± 3 | +51 ± 3 |  |

Reactions of CNCC(C)(C)C(C)(C)O

| product | barrier (kJ/mol) | reaction energy (kJ/mol) | kind |
|---|---|---|---|
| C=C(C)C(C)(C)O.CNC | 356 ± 9 | +117 ± 3 | loss of dimethylamine |
| C.CNCC(C)(C)C(C)=O | 370 ± 3 | +34 ± 3 | loss of methane |

Reactions of CCc1cnno1.NC#CC=O

| product | barrier (kJ/mol) | reaction energy (kJ/mol) | kind |
|---|---|---|---|
| CCC1(C(=C=N)C=O)CN=NO1 | 172 ± 4 | -95 ± 4 | addition |
| CCC1=CN(C(=C=N)C=O)NO1 | 175 ± 4 | +50 ± 4 | addition |
| CCC1=CN(C(N)=C=C=O)NO1 | 179 ± 4 | -3 ± 4 | addition |
| CCC1=CNN(C(=C=N)C=O)O1 | 182 ± 4 | +57 ± 4 | addition |

Reactions of CC(=N)[C@H](Br)[C@@H](C)CC(C)C

| product | barrier (kJ/mol) | reaction energy (kJ/mol) | kind |
|---|---|---|---|
| C=C(N)[C@H](Br)[C@@H](C)CC(C)C | 286 ± 3 | +6 ± 3 | [1,3] hydrogen shift |
| C.CC(C)C[C@H](C)[C@@H](Br)C#N | 425 ± 3 | +23 ± 3 | loss of methane |
| C=CCC(C)C.CC(=N)CBr | 435 ± 3 | +101 ± 3 |  |

Reactions of C[C@H]1C[C@H]1C(N)=S

| product | barrier (kJ/mol) | reaction energy (kJ/mol) | kind |
|---|---|---|---|
| C=CC/C=C(/N)S | 154 ± 2 | +55 ± 2 |  |
| C[C@H]1C[C@H]1C(=N)S | 161 ± 2 | +45 ± 2 | [1,3] hydrogen shift |
| C=CC/C=C(\N)S | 210 ± 2 | +52 ± 2 |  |
| CC1C/C1=C(\N)S | 265 ± 2 | +111 ± 2 | [1,3] hydrogen shift |
| CCCC1SC1=N | 270 ± 2 | +44 ± 2 |  |

Reactions of NC1(C=S)CO1.O=C(Cl)c1cocn1

| product | barrier (kJ/mol) | reaction energy (kJ/mol) | kind |
|---|---|---|---|
| N[C@]1([C@@H]2OC(Cl)=C3N=CO[C@@H]3S2)CO1 | 105 ± 4 | +11 ± 4 | [4+2] cycloaddition |
| O=C(Cl)C1=NCO[C@H]1N[C@@]1(C=S)CO1 | 231 ± 4 | +13 ± 4 | addition |

Reactions of CC[Si@]1(O)CCS[C@H]1O

| product | barrier (kJ/mol) | reaction energy (kJ/mol) | kind |
|---|---|---|---|
| CC[Si](O)(C=O)CCS | 216 ± 3 | +66 ± 3 |  |
| CC[Si](O)(C=S)CCO | 278 ± 3 | +79 ± 3 |  |
| CC[S+]1C(O)[Si]1([O-])CC | 285 ± 3 | +139 ± 3 |  |
| C=C[Si@@](O)(CC)[C@H](O)S | 331 ± 9 | +82 ± 3 |  |

Reactions of C=C=NC#CC#N

| product | barrier (kJ/mol) | reaction energy (kJ/mol) | kind |
|---|---|---|---|
| [C-]#[N+]C#CN=C=C | 276 ± 2 | +124 ± 2 | [1,2] shift of a group |
| C#CN=C=CC#N | 303 ± 2 | +14 ± 2 | [1,5] hydrogen shift |
| N#CC1=[C-][N+]#CC1 | 308 ± 9 | +167 ± 2 | ring closure (ring of 5) |

Reactions of CC(C)CC(C#CCl)CO

| product | barrier (kJ/mol) | reaction energy (kJ/mol) | kind |
|---|---|---|---|
| C=O.CC(C)CC=C=CCl | 193 ± 3 | +61 ± 3 | loss of formaldehyde |
| C=C(C#CCl)CC(C)C.O | 299 ± 3 | +38 ± 3 | loss of water |
| CC(C)CC1CO/C1=C/Cl | 311 ± 3 | -50 ± 3 |  |
| CC(C)CC1COC=C1Cl | 334 ± 3 | -115 ± 3 |  |
| C=O.CC(C)CCC#CCl | 398 ± 3 | +84 ± 3 | loss of formaldehyde |

Reactions of NP1C(=O)C1(P)Br

| product | barrier (kJ/mol) | reaction energy (kJ/mol) | kind |
|---|---|---|---|
| N/P=C(\P)C(=O)Br | 50 ± 2 | -137 ± 2 |  |
| N/P=C(/Br)C(=O)P | 171 ± 9 | -95 ± 2 |  |